Calculated reactions (electronic energies, gas phase; products apart; closed-shell steps only; from a machine-learned potential)

B[C:1](P)(C#[C:2]C)[CH2:3][NH:4]C>>B[C:1](P)=C=[CH:2]C.C[N:4]=[CH2:3]
broken C1–C3, N4–H5; formed C2–H5
activation energy 40.5 ± 0.6 kcal/mol   energy change 19.7 ± 0.6 kcal/mol

B[C:1](P)(C#CC)[CH2:2][NH:3]C>>B[CH:1](P)C#CC.C[N:3]=[CH2:2]
broken C1–C2, N3–H4; formed C1–H4
activation energy 99.0 ± 0.7 kcal/mol   energy change 25.8 ± 0.6 kcal/mol

CC1C(=[CH2:1])[CH2:2][O:3][CH2:4]C1(C)C>>CC(C([CH3:1])=[CH2:2])C(C)(C)[CH:4]=[O:3]
broken C2–O3, C4–H5; formed C1–H5
activation energy 62.5 ± 0.4 kcal/mol   energy change 1.9 ± 0.4 kcal/mol

C=C1C(C)C(C)(C)[CH2:3][O:2][CH2:1]1>>C=C(C(C)C(C)(C)[CH3:3])[CH:1]=[O:2]
broken C1–H4, O2–C3; formed C3–H4
activation energy 92.8 ± 2.1 kcal/mol   energy change -1.2 ± 0.4 kcal/mol